Computed reactions and their energies (gas phase, electronic energies; reactants and products apart; closed-shell steps only)

Start: C1=NPCC1.CC1(F)NCN1
- CNC(C)(F)NP1CCC=N1: reaction energy -180 ± 3 kJ/mol

---

Start: C=C(O)CCCC
- CCCCC(C)=O: reaction energy -48 ± 1 kJ/mol
- C=C(C)O.C=CC: reaction energy 94 ± 1 kJ/mol
- C#CCCCC.O: reaction energy 125 ± 1 kJ/mol
- C=C=CCCC.O: reaction energy 123 ± 1 kJ/mol
- C=C=O.CCCC: reaction energy 69 ± 1 kJ/mol
- CC1(O)CCCC1: reaction energy -56 ± 1 kJ/mol

---

Start: COc1sccc1CO
- CC1(CO)C=CSC1=O: reaction energy -74 ± 3 kJ/mol
- CO[C@@H]1SC=C[C@]12CO2: reaction energy 112 ± 3 kJ/mol
- C=O.COc1cccs1: reaction energy 80 ± 3 kJ/mol
- COC12OCC1=CCS2: reaction energy 149 ± 3 kJ/mol
- C=C=C(CO)C(=S)OC: reaction energy 114 ± 3 kJ/mol

---

Start: CC1=C(N=O)C(O)C1
- C=C(C)/C(=C/O)N=O: reaction energy -59 ± 2 kJ/mol
- C=C1CC(O)/C1=N/O: reaction energy -52 ± 2 kJ/mol
- CC(=C=NO)CC=O: reaction energy -44 ± 2 kJ/mol
- C[C@@]12C[C@H](O)C1=NO2: reaction energy 76 ± 2 kJ/mol
- C[C@@]1(C#[N+][O-])C[C@@H]1O: reaction energy -1 ± 2 kJ/mol
- CC1=CC(O)/C1=N\O: reaction energy -56 ± 2 kJ/mol
- CC(C)=C(C=O)N=O: reaction energy -62 ± 2 kJ/mol

---

Start: O/C=C1\NCC(CO)N1
- OC[C@@]12NC[C@@H](CO1)N2: reaction energy -26 ± 3 kJ/mol
- OCC1=NC(CO)CN1: reaction energy -55 ± 3 kJ/mol
- O/C=C1/[N-]C(CO)C[NH2+]1: reaction energy 162 ± 3 kJ/mol
- O/C=C1\[N-]CC(CO)[NH2+]1: reaction energy 165 ± 3 kJ/mol
- NCC(CO)N=C=CO: reaction energy 109 ± 3 kJ/mol
- N/C(=C/O)NC/C=C/O: reaction energy 48 ± 3 kJ/mol
- C=C1CN/C(=C\O)N1.O: reaction energy 36 ± 3 kJ/mol

---

Start: CN(N)C(S)(NN)C1=CO1
- CN(N)C([S-])([NH2+]N)C1=CO1: reaction energy 85 ± 3 kJ/mol

---

Start: C#CC1CP1.CSSC(C)=S
- C=C(S/C=C/C1CP1)SSC: reaction energy -117 ± 3 kJ/mol

---

Start: CN1[C@@H](S)[C@@H]1C#N
- CNC(C#N)C=S: reaction energy -37 ± 2 kJ/mol
- C/[N+](=C/S)[CH-]C#N: reaction energy 28 ± 2 kJ/mol
- C=NC(S)C=C=N: reaction energy 45 ± 2 kJ/mol
- C/[N+](=C\C#N)C[S-]: reaction energy 68 ± 2 kJ/mol
- CN1SC1CC#N: reaction energy -20 ± 2 kJ/mol
- CN1C=C1C#N.S: reaction energy 251 ± 2 kJ/mol
- CN1C(=S)C1C#N.[H][H]: reaction energy 136 ± 2 kJ/mol